Computed barriers and reaction energies (gas phase, no zero-point energy; reactants and products apart; closed-shell steps only; machine-learned potential)

C=C1CC(C)C[N:1]([S:2][CH3:3])C1=[NH:4] → C=C1CC(C)C[N:1]=C1[NH2:4].[S:2]=[CH2:3] (fragmentation): broken N1-S2, C3-H5; formed N4-H5; Ea = 146 ± 3 kJ/mol; ΔE = 63 ± 3 kJ/mol

C=[C:1]1CC(C)CN(SC)[C:2]1=[NH:3] → C=[CH:1]CC(C)CN(SC)[C:2]#[N:3] (rearrangement): broken C1-C2, N3-H4; formed C1-H4; Ea = 439 ± 3 kJ/mol; ΔE = 79 ± 3 kJ/mol

* * *

C=N[C@@H:1]1C(=S)[C@H:2]1C → C=[N+]=[CH:1]/C([S-])=[CH:2]/C (ring opening): broken C1-C2; Ea = 68 ± 2 kJ/mol; ΔE = 52 ± 9 kJ/mol

C[C@@H:4]1C(=[S:3])[C@H:2]1N=[CH2:1] → C/[CH:4]=C1\[CH:2]=N[CH2:1][S:3]1 ([3,3] sigmatropic shift): broken C2-C4; formed C1-S3; Ea = 73 ± 2 kJ/mol; ΔE = -180 ± 2 kJ/mol

C[C@H]1[C@H:2](N=[CH2:1])[C:3]1=S → CC1[CH:2]=N[CH2:1][C:3]1=S ([1,3] shift of a group): broken C2-C3; formed C1-C3; Ea = 154 ± 9 kJ/mol; ΔE = -169 ± 2 kJ/mol

C[C@@H]1C(=[S:4])[C@H:3]1[N:2]=[CH2:1] → CC1C([SH:4])=[CH:3]1.[CH:1]#[N:2] (loss of hydrogen cyanide): broken C1-H5, N2-C3; formed S4-H5; Ea = 215 ± 2 kJ/mol; ΔE = 71 ± 2 kJ/mol

C=N[C@H:1]1[C@H](C)[C:2]1=S → C=N[C:1]C(C)[CH:2]=S (rearrangement): broken C1-C2, C1-H3; formed C2-H3; Ea = 217 ± 2 kJ/mol; ΔE = 41 ± 2 kJ/mol

* * *

CC[C@H](C)[C@@H:1]([F:2])[C@H:3](C)C=O → CCC(C)/[CH:1]=[C:3](/C)C=O.[FH:2] (loss of hydrogen fluoride): broken C1-F2, C3-H4; formed F2-H4; Ea = 238 ± 3 kJ/mol; ΔE = 40 ± 3 kJ/mol

* * *

C#C[C@@](F)(Cl)[C@@H:1]([CH2:2]N=N)[O:3]C → C#CC(F)(Cl)/[CH:1]=[CH:2]/N=N.C[OH:3] (loss of methanol): broken C1-O3, C2-H4; formed O3-H4; Ea = 259 ± 3 kJ/mol; ΔE = 71 ± 3 kJ/mol

C#C[C@@](F)(Cl)[C@H](OC)[CH2:1]N=[NH:2] → C#C[C@@](F)(Cl)[C@H](OC)/[CH:1]=N/[NH2:2] ([1,3] hydrogen shift): broken C1-H3; formed N2-H3; Ea = 274 ± 3 kJ/mol; ΔE = -20 ± 3 kJ/mol

C#C[C@:1](Cl)([F:2])[C@@H:3](CN=N)OC → C#C/[C:1](Cl)=[C:3](/CN=N)OC.[FH:2] (loss of hydrogen fluoride): broken C1-F2, C3-H4; formed F2-H4; Ea = 282 ± 3 kJ/mol; ΔE = 35 ± 3 kJ/mol

* * *

CC(C)=NC[NH2:3].CC/[C:1](F)=[CH:2]\Cl → CC[C:1](F)([CH2:2]Cl)[NH:3]CN=C(C)C (addition): broken N3-H4; formed C1-N3, C2-H4; Ea = 173 ± 4 kJ/mol; ΔE = -101 ± 4 kJ/mol

* * *

C=C/C=N/[N+]#[C-:1].C[N+](=[PH]=C=[N-])[SH:2] → C=C/C=N/N=[CH:1]\[S:2]N(C)PC#N (addition): broken S2-H3; formed C1-S2, C1-H3; Ea = 113 ± 4 kJ/mol; ΔE = -172 ± 4 kJ/mol

C=C/C=[N:3]/[N+:2]#[C-:1].C[N+](S)=[PH:4]=C=[N-] → C=CC=[NH:3].CN(S)[P:4](C#N)[C:1]#[N:2] (exchange): broken N2-N3, P4-H5; formed C1-P4, N3-H5; Ea = 144 ± 4 kJ/mol; ΔE = -194 ± 4 kJ/mol

* * *

C/C(=N/[SH:1])[C@@H:2]1C[C@@H:3]1C=N → C/C(N=[S:1])=[CH:2]\C[CH2:3]C=N (rearrangement): broken S1-H4, C2-C3; formed C3-H4; Ea = 223 ± 3 kJ/mol; ΔE = 51 ± 9 kJ/mol

C/C(=N/[SH:1])[C@H:2]1[C@@H](C=N)[CH2:3]1 → C/C(N=[S:1])=[CH:2]\C(C=N)[CH3:3] (rearrangement): broken S1-H4, C2-C3; formed C3-H4; Ea = 234 ± 3 kJ/mol; ΔE = 58 ± 9 kJ/mol

C/C(=N/S)[C@@H]1C[C@@H:1]1[CH:2]=[NH:3] → C/C(=N/S)C1C[CH2:1]1.[CH:2]#[N:3] (loss of hydrogen cyanide): broken C1-C2, N3-H4; formed C1-H4; Ea = 423 ± 3 kJ/mol; ΔE = 50 ± 3 kJ/mol

* * *

CC(C)(Cl)[CH:1]([OH:2])[O:3][CH2:4][OH:5] → CC(C)(Cl)[CH:1]=[O:2].[O:3]=[CH2:4].[OH2:5] (fragmentation): broken C1-O3, O2-H6, C4-O5; formed O5-H6; Ea = 169 ± 3 kJ/mol; ΔE = 121 ± 3 kJ/mol

CC(C)(Cl)[CH:1]([OH:2])[O:3]CO → CC(C)(Cl)[CH:1]=[O:2].OC[OH:3] (fragmentation): broken C1-O3, O2-H4; formed O3-H4; Ea = 200 ± 3 kJ/mol; ΔE = 63 ± 3 kJ/mol

C[C:2](C(O)OCO)([CH3:1])[Cl:3] → C[C:2](C(O)OCO)=[CH2:1].[ClH:3] (loss of hydrogen chloride): broken C1-H4, C2-Cl3; formed Cl3-H4; Ea = 213 ± 3 kJ/mol; ΔE = 95 ± 3 kJ/mol

CC(C)(Cl)C(O)O[CH2:1][OH:2] → CC(C)(Cl)C(O)O[CH:1]=[O:2].[H:3][H:4] (loss of hydrogen): broken C1-H3, O2-H4; formed H3-H4; Ea = 347 ± 3 kJ/mol; ΔE = 56 ± 3 kJ/mol

C[C:1](C)(Cl)[CH:2](OCO)[OH:3] → C[CH:1](C)Cl.OCO[CH:2]=[O:3] (fragmentation): broken C1-C2, O3-H4; formed C1-H4; Ea = 352 ± 3 kJ/mol; ΔE = 14 ± 3 kJ/mol